Computed barriers for different R in [R][SiH2]Cl with ethanol (electronic energies, gas phase; relative to separate molecules; closed-shell steps only; lowest routes found)

R = carboxymethyl: CCO.O=C(O)C[SiH2]Cl → CC.O=C(O)C[SiH](O)Cl

barrier, kcal/mol
CCO.O=C(O)C[SiH2]Cl → CC.O=C(O)C[SiH](O)Cl: 60.5 ± 0.6
CCO.Cl[SiH2]Cc1ccccc1 → CC.O[SiH](Cl)Cc1ccccc1: 66.4 ± 0.9
C=CC[SiH2]Cl.CCO → C=CC[SiH](O)Cl.CC: 62.6 ± 0.6
CCO.F[SiH2]Cl → CC.O[SiH](F)Cl: 59.0 ± 0.5
CCO.ClC[SiH2]Cl → CC.O[SiH](Cl)CCl: 60.6 ± 0.6
CC(C)(C)[SiH2]Cl.CCO → CC.CC(C)(C)[SiH](O)Cl: 64.7 ± 0.6
CCO.Cl[SiH2]c1ccncc1 → CC.O[SiH](Cl)c1ccncc1: 58.2 ± 0.8
CCO.Cl[SiH2]Cl → CC.O[SiH](Cl)Cl: 57.7 ± 0.4